Computed reactions, easiest found (electronic energies, gas phase; products apart; closed-shell steps only)

Start: CNP(C=C=O)C1(C)NO1
→ CNP(C=C=O)NC(C)=O: barrier 35.1 ± 2.2 kcal/mol   ΔE -74.6 ± 0.7 kcal/mol

---

Start: C=C(N)/C(C)=C(/C)SC
→ CS/C(C)=C(/C)C(C)=N: barrier 64.1 ± 0.6 kcal/mol   ΔE -3.6 ± 0.6 kcal/mol  ([1,3] hydrogen shift)
→ C=C=C(C)C(=C)SC.N: barrier 79.9 ± 0.6 kcal/mol   ΔE +30.1 ± 0.6 kcal/mol  (loss of ammonia)

---

Start: CC(F)C#CCS
→ C=C=C(S)C(C)F: barrier 58.4 ± 0.6 kcal/mol   ΔE -3.8 ± 0.5 kcal/mol  ([1,3] shift of a group)
→ C=CC#CCS.F: barrier 60.8 ± 0.5 kcal/mol   ΔE +11.3 ± 0.5 kcal/mol  (loss of hydrogen fluoride)
→ CC(F)/C=C1\CS1: barrier 61.9 ± 0.5 kcal/mol   ΔE -10.4 ± 0.5 kcal/mol
→ C=C=C=C(C)F.S: barrier 68.5 ± 0.5 kcal/mol   ΔE +25.6 ± 0.5 kcal/mol  (loss of hydrogen sulfide)
→ CC=C=C=CS.F: barrier 68.7 ± 0.5 kcal/mol   ΔE +16.5 ± 0.5 kcal/mol  (loss of hydrogen fluoride)
→ C#CCS.C=CF: barrier 110.4 ± 0.5 kcal/mol   ΔE +28.1 ± 0.5 kcal/mol

---

Start: CC=C=C=C(C)COC
→ C=C(C)C=C=CC.C=O: barrier 50.1 ± 0.4 kcal/mol   ΔE -0.4 ± 0.4 kcal/mol  (loss of formaldehyde)
→ CCC#C/C(C)=C/OC: barrier 61.1 ± 0.4 kcal/mol   ΔE -11.9 ± 0.4 kcal/mol  ([1,5] hydrogen shift)